Substituent effects on [R]CC(=O)Cl with imidazole (addition), computed (gas phase, no zero-point energy; relative to separate molecules; closed-shell steps only; lowest routes found; ±0.8 kcal/mol)

R = acetyl: CC(=O)CC(=O)Cl.c1c[nH]cn1 → CC(=O)CC(O)(Cl)n1ccnc1

| R | barrier (kcal/mol) | reaction energy (kcal/mol) |
|---|---|---|
| acetamido | 52.6 | -8.9 |
| acetyl | 52.9 | -8.2 |
| carbamoyl | 54.7 | -10.0 |
| mercapto | 54.8 | -5.0 |
| H | 55.4 | -3.2 |
| 2-oxopropyl | 57.4 | -3.1 |